Calculated reaction path (electronic energies, gas phase; machine-learned potential, ±0.4 kcal/mol)

CC(=O)O/C=C/C=C=O → C=C=O.O=C=CCC=O (loss of ketene)

15
reactant, positions in Å
C 0.47 -0.11 0.06
C 0.85 -1.31 -0.37
C 0.83 -1.71 -1.78
C 1.02 -0.84 -2.75
O 1.21 -0.07 -3.61
O 0.66 0.23 1.38
C -0.26 1.01 2.03
C -1.50 1.39 1.27
O -0.04 1.32 3.17
H 0.07 0.65 -0.59
H 1.21 -2.03 0.35
H 0.67 -2.73 -2.08
H -1.25 2.08 0.47
H -2.17 1.89 1.96
H -1.98 0.52 0.84

15
transition state, 60.9 kcal/mol above the reactant
C 1.21 0.36 -0.05
C 0.43 -0.79 -0.29
C 0.12 -1.26 -1.66
C 0.31 -0.58 -2.77
O 0.48 0.03 -3.75
O 1.44 0.79 1.10
C -0.38 0.97 2.37
C -1.28 0.70 1.35
O 0.14 1.17 3.36
H 1.44 1.01 -0.91
H 0.47 -1.56 0.46
H -0.31 -2.24 -1.81
H -1.51 1.59 0.78
H -2.14 0.16 1.71
H -0.62 -0.06 0.45

15
product, 21.9 kcal/mol relative to the reactant
C 1.20 0.50 -0.29
C 0.43 -0.79 -0.38
C 0.56 -1.42 -1.75
C 0.33 -0.74 -2.86
O 0.14 -0.14 -3.83
O 0.72 1.54 0.10
C -0.83 0.59 2.50
C -1.78 1.44 2.20
O -0.00 -0.17 2.77
H 2.25 0.45 -0.63
H 0.88 -1.48 0.34
H 0.81 -2.46 -1.88
H -1.60 2.15 1.40
H -2.70 1.42 2.75
H -0.60 -0.62 -0.08

Bond lengths, start to saddle to product (Å; atoms in order): O6–C7 1.37, 2.22, 3.02; C8–H15 1.09, 1.35, 3.29; C2–H15 3.58, 1.47, 1.09